Computed reactant, transition state and product (gas phase, electronic energies; machine-learned potential, ±3 kJ/mol)

C=NCN=C=C=CC → C=NC/C(C#N)=C\C ([3,3] sigmatropic shift)

16
reactant, positions in Å
C 1.3 -0.3 2.3
N 0.1 -0.2 2.0
C -0.6 1.1 2.2
N -1.1 1.6 0.9
C -0.9 1.0 -0.2
C -0.8 0.5 -1.3
C -0.6 -0.1 -2.5
C 0.2 -1.4 -2.6
H 1.8 -1.2 2.2
H 1.8 0.6 2.7
H -1.4 1.0 2.8
H 0.1 1.8 2.5
H -1.0 0.3 -3.4
H 1.0 -1.3 -3.3
H 0.5 -1.8 -1.7
H -0.5 -2.2 -3.1

16
transition state, 51 kJ/mol above the reactant
C 0.4 -0.4 1.2
N -0.6 -0.2 2.0
C -1.0 1.1 2.2
N -1.7 1.6 0.8
C -1.2 1.1 -0.1
C -0.4 0.2 -0.7
C -0.0 -0.3 -1.9
C 1.0 -1.3 -2.1
H 0.7 -1.4 1.0
H 1.2 0.4 1.1
H -1.7 1.2 3.0
H -0.2 1.8 2.3
H -0.5 0.2 -2.8
H 1.8 -0.9 -2.7
H 1.4 -1.7 -1.1
H 0.6 -2.2 -2.6

16
product, -184 kJ/mol relative to the reactant
C 0.6 0.2 0.7
N -0.2 -0.2 1.8
C -0.5 0.7 2.7
N -1.7 2.5 -0.5
C -1.0 1.5 -0.6
C -0.2 0.4 -0.6
C -0.2 -0.4 -1.6
C 0.5 -1.7 -1.8
H 1.4 -0.5 0.5
H 1.1 1.2 0.9
H -1.2 0.4 3.5
H -0.1 1.7 2.6
H -0.9 -0.2 -2.4
H 1.3 -1.6 -2.6
H 1.1 -2.0 -0.9
H -0.1 -2.5 -2.0

Bond lengths, start to saddle to product (Å; atoms in order): C3–N4 1.45, 1.67, 3.85; C1–C6 4.29, 2.17, 1.51


COS(=O)(=O)CC=O.[Cl-] → COS(=O)[O-].O=CCCl (substitution at carbon)

15
reactant, positions in Å
C -0.7 1.3 0.3
S -0.9 -0.5 0.3
O -2.1 -0.8 -0.4
O -0.8 -1.0 1.6
Cl 1.1 2.7 -2.0
C 0.6 1.7 1.0
O 0.5 2.3 2.1
H -0.6 1.6 -0.7
H -1.6 1.7 0.8
H 1.5 1.5 0.5
C 0.5 -2.3 -0.7
O 0.4 -0.8 -0.5
H -0.3 -2.7 -1.3
H 0.6 -2.8 0.2
H 1.5 -2.3 -1.3

15
transition state, 113 kJ/mol above the reactant
C -0.4 1.7 -0.3
S -0.9 -0.5 0.4
O -2.1 -0.9 -0.3
O -0.8 -1.0 1.8
Cl 0.1 3.7 -1.2
C 0.8 1.9 0.7
O 0.6 2.2 1.8
H -0.3 1.3 -1.2
H -1.4 2.1 0.1
H 1.7 1.6 0.2
C 0.4 -2.5 -0.4
O 0.4 -1.1 -0.4
H -0.5 -3.0 -0.8
H 0.6 -2.9 0.6
H 1.3 -2.8 -1.0

15
product, 36 kJ/mol relative to the reactant
C -0.6 1.7 -0.7
S -0.9 -1.3 1.7
O -1.9 -0.7 0.8
O -1.0 -2.7 1.7
Cl -0.0 1.4 -2.4
C 0.6 2.1 0.1
O 0.7 3.1 0.8
H -1.1 0.8 -0.3
H -1.3 2.5 -0.7
H 1.4 1.3 0.2
C 0.7 -1.7 -0.3
O 0.6 -1.0 0.9
H -0.0 -1.5 -1.0
H 0.7 -2.8 -0.0
H 1.7 -1.5 -0.7

Changing bonds at start, saddle and product (Å; atoms numbered as listed): C1–S2 1.75, 2.37, 3.85; C1–Cl5 3.22, 2.23, 1.80